Computed reactions and their energies (electronic energies, gas phase; relative to separate molecules; products apart, ions in contact; from a machine-learned potential)

C=C1CC12OOS2
- C=C1CS(=O)C1=O: energy change -4.40 ± 0.02 eV
- C=C1CC1([S-])[O+]=O: energy change 0.53 ± 0.09 eV

C=N/C(Cl)=N/C(=S)OCC
- C=C.C=N/C(Cl)=N/C(=O)S: energy change 0.69 ± 0.03 eV
- C=NC(Cl)N=C=S.CC=O: energy change 0.47 ± 0.03 eV

NC/C=C1\CC(=O)C1F
- N/C=C/[C@]12C[C@@]1(O)[C@@H]2F: energy change 1.12 ± 0.03 eV
- C=C/C(=C\F)CC(N)=O: energy change -1.31 ± 0.03 eV
- C=C=CCN.O=C=CF: energy change 2.11 ± 0.03 eV
- O=C1C[C@H]([C@H]2CN2)[C@H]1F: energy change 0.22 ± 0.03 eV

OC(S)C1=COC1
- C=C(C=O)C(O)S: energy change -1.13 ± 0.02 eV
- O=CC1=COC1.S: energy change 0.27 ± 0.02 eV
- O.S=CC1=COC1: energy change 0.14 ± 0.02 eV
- OC1SC12COC2: energy change -0.24 ± 0.02 eV

C/C=C(\Cl)N1CS1
- CC1SCN=C1Cl: energy change -1.74 ± 0.02 eV
- CC/C(Cl)=N\C=S: energy change -1.16 ± 0.02 eV
- C/C=C(Cl)/N=C/S: energy change -1.10 ± 0.02 eV
- C=C/C(Cl)=N/CS: energy change -0.97 ± 0.02 eV

C=C1NCNC1(N)Cl
- C=C1NCNC1=[NH2+].[Cl-]: energy change -0.64 ± 0.02 eV
- C=C1NCNC1=N.Cl: energy change 0.35 ± 0.02 eV
- CC1(Cl)NCNC1=N: energy change -0.51 ± 0.02 eV
- C=NC(N)(Cl)C(=C)N: energy change 0.45 ± 0.02 eV

C=CC(C)(OC)OCCl
- C/C=C(\C)OC.O=CCl: energy change 0.14 ± 0.03 eV
- C/C=C(/C)OCCl.C=O: energy change 0.74 ± 0.03 eV
- C=CC(=C)OCCl.CO: energy change 0.92 ± 0.03 eV
- C=CC(C)=O.COCCl: energy change 0.24 ± 0.03 eV

N=C1CO1.NC(N)SS
- N=C(O)CNC(N)SS: energy change -2.05 ± 0.03 eV